[1,4] shift of a group, calculated reaction energy and barrier (gas phase, electronic energies; closed-shell steps only; machine-learned potential)

reaction energy, barrier in kcal/mol
C/C(ON)=C(\F)N1CC1O → C/C([O-])=C(\F)[N+]1(N)CC1O: +0.8 ± 0.7, 29.6 ± 2.1
COC(=O)C/N=C(/[O-])O → COC([O-])(O)CN=C=O: +14.5 ± 0.6, 24.9 ± 0.6
COC(=O)B(C#CF)CF → COC(F)=C=[B-](C#[O+])CF: +0.9 ± 0.7, 46.2 ± 0.7
CC(=O)c1cccnc1N[N+](=O)[O-] → CC(=O)c1ccc[n+]([O-])c1NN=O: +20.9 ± 0.9, 69.9 ± 0.9
NCN(Cl)C(=C=S)NCl → N=C([C]SCl)N(Cl)CN: -14.3 ± 0.6, 21.7 ± 2.1